Easiest calculated reactions found for COS(=O)(=O)OCBr, by partner (gas phase, no zero-point energy; relative to separate molecules; products in contact; closed-shell steps only; ±0.8 kcal/mol)

| partner | products | barrier (kcal/mol) | reaction energy (kcal/mol) |
|---|---|---|---|
| hydrogen sulfide | COS(=O)(O)(S)OCBr | 53.7 | 42.8 |
| methylenetrimethylphosphorane | C=O.C[P+](C)(C)CCO[SH](=O)=O.[Br-] | 92.7 | -24.6 |
| dimethylborane | CO[SH](=O)(OCBr)OB(C)C | 26.1 | 4.1 |
| nitrone | COS1(=O)(OCBr)OCN(C)O1 | 46.5 | 34.3 |
| hydrogen peroxide | COS(=O)(O)(OO)OCBr | 49.1 | 45.6 |